Retro-[2+2] cycloaddition: 6 computed examples (gas phase, electronic energies; products apart; closed-shell steps only; machine-learned potential)

(barrier, reaction energy; eV)
- COC(=C=N)C1(O)NCO1 → C=O.COC(=C=N)C(=N)O: 1.53 ± 0.03, -0.05 ± 0.03
- C=C(CC)C(CN)N1COC1 → C=NC(CN)C(=C)CC.C=O: 1.77 ± 0.03, +0.13 ± 0.03
- C[C@@H]1CC[C@@](C)(Cl)[C@@]12CNO2 → C=N.C[C@@H]1CC[C@@](C)(Cl)C1=O: 1.81 ± 0.09, -1.29 ± 0.03
- CC#C[C@@H]1NS[C@@]1(C)S → CC#CC=N.CC(=S)S: 1.94 ± 0.09, +0.03 ± 0.03
- C=N[C@@H]1OC[C@]1(C)CN → C=N/C=C(/C)CN.C=O: 2.39 ± 0.03, +0.62 ± 0.03
- ClCN1CCC1Cl → C=CCl.C=NCCl: 2.84 ± 0.09, +0.96 ± 0.02